Computed reactant, transition state and product (gas phase, no zero-point energy; ±3 kJ/mol)

C=[NH2+].Fc1ccc(CCBr)cc1 → FC1=C[C@H]2[NH2+]C[C@@H]1C=C2CCBr ([4+2] cycloaddition)

Start (Å)
C -0.438 2.100 -0.863
C -1.853 2.108 -0.323
Br -2.897 0.575 -0.962
C 0.421 0.962 -0.375
C 0.659 0.778 0.988
C 1.495 -0.239 1.443
C 2.114 -1.058 0.509
F 2.915 -2.036 0.942
C 1.913 -0.903 -0.850
C 1.054 0.107 -1.281
H -0.462 2.109 -1.952
H 0.012 3.046 -0.549
H -1.900 2.051 0.759
H -2.414 2.969 -0.670
H 0.215 1.449 1.712
H 1.713 -0.368 2.494
H 2.433 -1.543 -1.548
H 0.902 0.252 -2.342
C -0.722 -2.127 1.083
N -0.981 -2.002 -0.158
H -0.051 -2.904 1.421
H -1.212 -1.471 1.786
H -0.529 -2.592 -0.846
H -1.591 -1.246 -0.493

Saddle point (Å), 100 kJ/mol above the start
C -0.417 2.079 -0.870
C -1.867 2.193 -0.443
Br -2.938 0.703 -1.110
C 0.309 0.883 -0.309
C 0.538 0.680 1.008
C 1.108 -0.612 1.401
C 2.103 -1.122 0.473
F 3.018 -1.936 0.955
C 1.907 -0.954 -0.853
C 0.763 -0.178 -1.174
H -0.356 2.077 -1.957
H 0.092 2.984 -0.528
H -1.989 2.181 0.636
H -2.335 3.081 -0.854
H 0.175 1.353 1.775
H 1.384 -0.716 2.444
H 2.479 -1.477 -1.605
H 0.422 -0.170 -2.203
C -0.186 -1.693 1.144
N -0.641 -1.644 -0.186
H 0.207 -2.666 1.417
H -0.936 -1.361 1.852
H -0.513 -2.482 -0.733
H -1.529 -1.184 -0.352

Product (Å), +36 kJ/mol from the start
C -0.360 2.051 -0.816
C -1.841 2.230 -0.543
Br -2.891 0.702 -1.177
C 0.218 0.820 -0.182
C 0.555 0.660 1.100
C 1.036 -0.733 1.447
C 2.110 -1.136 0.476
F 3.227 -1.638 0.964
C 1.814 -1.011 -0.814
C 0.430 -0.452 -0.985
H -0.181 2.040 -1.890
H 0.147 2.932 -0.415
H -2.058 2.300 0.518
H -2.253 3.085 -1.068
H 0.457 1.420 1.862
H 1.352 -0.850 2.478
H 2.446 -1.281 -1.644
H 0.111 -0.368 -2.018
C -0.160 -1.671 1.143
N -0.515 -1.479 -0.314
H 0.094 -2.715 1.296
H -1.029 -1.409 1.738
H -0.446 -2.362 -0.813
H -1.470 -1.115 -0.418

Bond lengths, start to saddle to product (Å; atoms in order): C6–C19 2.93, 1.71, 1.55; C10–N20 3.14, 2.26, 1.55


C/C(S)=C1\[C@@H](S)O[C@H]1Cl → C/C(S)=C(/C=O)C=S.Cl (loss of hydrogen chloride)

Start (Å)
C 0.794 0.370 -1.825
C 0.953 -0.021 -0.390
S 2.474 -0.748 0.119
C -0.025 0.095 0.503
C -1.463 0.543 0.493
S -2.660 -0.375 -0.479
O -1.520 0.300 1.927
C -0.187 -0.185 1.959
Cl -0.103 -1.923 2.404
H 1.538 1.118 -2.101
H -0.199 0.778 -2.003
H 0.934 -0.496 -2.471
H 3.203 -0.224 -0.873
H -1.648 1.594 0.274
H -2.167 -1.586 -0.185
H 0.441 0.334 2.676

Saddle point (Å), 120 kJ/mol above the start
C 0.837 0.382 -1.810
C 0.959 0.106 -0.346
S 2.433 -0.602 0.262
C -0.060 0.274 0.511
C -1.507 0.628 0.279
S -2.573 -0.552 -0.281
O -1.397 0.581 2.137
C -0.240 0.117 1.923
Cl -0.627 -2.458 1.459
H 1.617 1.070 -2.134
H -0.132 0.812 -2.049
H 0.955 -0.547 -2.368
H 3.222 -0.113 -0.702
H -1.794 1.659 0.103
H -1.761 -1.614 0.326
H 0.437 -0.166 2.718

Product (Å), -32 kJ/mol from the start
C 0.754 -0.088 -1.556
C 0.767 0.132 -0.076
S 2.307 -0.144 0.707
C -0.304 0.554 0.665
C -1.661 0.719 0.176
S -2.449 -0.149 -0.958
O -1.009 1.399 2.770
C -0.117 0.966 2.076
Cl -0.579 -3.154 -0.192
H 1.667 0.317 -1.991
H -0.105 0.383 -2.019
H 0.717 -1.156 -1.775
H 2.966 -0.434 -0.418
H -2.220 1.477 0.717
H -1.271 -2.128 -0.575
H 0.906 0.879 2.478

Bond lengths, start to saddle to product (Å; atoms in order): C5–O7 1.46, 1.86, 2.76; S6–H15 1.34, 1.47, 2.33; C8–Cl9 1.80, 2.65, 4.73; Cl9–H15 3.33, 1.81, 1.30


C/C=C1\SCSC1C → C[C@H]1CS[C@@H](C)C1=S ([1,3] shift of a group)

Start (Å)
C -0.092 -1.581 -2.264
C 0.552 -1.008 -1.044
C 0.010 -0.107 -0.218
S -1.605 0.564 -0.412
C -1.070 2.229 0.024
S 0.176 2.114 1.337
C 0.705 0.389 1.026
C 0.393 -0.476 2.242
H 0.610 -1.594 -3.099
H -0.969 -1.005 -2.550
H -0.406 -2.612 -2.092
H 1.540 -1.375 -0.787
H -0.659 2.727 -0.851
H -1.925 2.782 0.402
H 1.778 0.407 0.840
H 0.831 -0.045 3.142
H -0.685 -0.541 2.382
H 0.797 -1.479 2.099

Saddle point (Å), 247 kJ/mol above the start
C 0.034 -0.656 -2.552
C 0.577 -0.384 -1.188
C -0.123 -0.604 -0.020
S -1.763 -1.003 -0.015
C -0.463 1.982 -0.154
S 0.335 1.719 1.297
C 0.530 -0.125 1.258
C 0.016 -0.715 2.557
H 0.828 -0.644 -3.295
H -0.715 0.085 -2.838
H -0.470 -1.623 -2.577
H 1.612 -0.070 -1.103
H -1.147 1.263 -0.592
H -0.556 3.029 -0.420
H 1.611 -0.255 1.190
H 0.526 -0.264 3.408
H -1.055 -0.557 2.651
H 0.205 -1.787 2.566

Product (Å), -16 kJ/mol from the start
C -0.338 -0.208 -2.407
C 0.345 0.061 -1.082
C -0.115 -0.784 0.083
S -1.147 -2.025 -0.004
C 0.183 1.501 -0.604
S 0.697 1.524 1.143
C 0.509 -0.285 1.367
C -0.238 -0.621 2.642
H 0.061 0.457 -3.172
H -1.411 -0.043 -2.326
H -0.184 -1.237 -2.724
H 1.422 -0.131 -1.173
H -0.858 1.814 -0.691
H 0.809 2.189 -1.166
H 1.515 -0.715 1.408
H 0.270 -0.176 3.498
H -1.253 -0.232 2.599
H -0.283 -1.699 2.781

Changing bonds at start, saddle and product (Å; atoms numbered as listed): S4–C5 1.80, 3.26, 3.82; C2–C5 3.77, 2.78, 1.53